Calculated start, saddle point and product (electronic energies, gas phase; ±2 kJ/mol)

COC(=O)CC1CCC1 → C=C.C=CCC(=O)OC (retro-[2+2] cycloaddition)

Reactant (Å):
C 0.39 1.42 -0.41
C 0.79 0.24 0.44
O -0.73 1.85 -0.51
O 1.45 1.95 -1.03
C 1.15 3.10 -1.83
C -0.39 -0.62 0.83
C -1.10 -1.45 -0.26
C -1.25 -2.59 0.78
C -0.11 -1.94 1.59
H 1.53 -0.35 -0.11
H 1.30 0.63 1.32
H 2.08 3.39 -2.29
H 0.77 3.91 -1.20
H 0.41 2.86 -2.58
H -1.12 -0.02 1.37
H -1.99 -1.03 -0.71
H -0.39 -1.73 -1.04
H -1.11 -3.61 0.44
H -2.20 -2.51 1.30
H 0.86 -2.35 1.30
H -0.18 -1.93 2.67

Transition state (Å), 284 kJ/mol above it:
C 0.36 1.65 -0.09
C 0.81 0.32 0.44
O -0.74 2.13 0.01
O 1.37 2.27 -0.73
C 1.03 3.54 -1.30
C -0.24 -0.41 1.18
C -0.95 -2.44 -0.99
C -1.21 -2.63 0.47
C -0.19 -1.89 1.36
H 1.17 -0.27 -0.41
H 1.70 0.50 1.05
H 1.94 3.93 -1.72
H 0.64 4.21 -0.53
H 0.27 3.41 -2.07
H -1.12 0.13 1.49
H -1.75 -2.23 -1.68
H 0.04 -2.60 -1.39
H -1.17 -3.70 0.72
H -2.21 -2.29 0.72
H 0.82 -2.26 1.12
H -0.39 -2.16 2.40

Product (Å), at +91 kJ/mol:
C 0.22 1.55 0.17
C 0.53 0.10 0.44
O -0.78 2.12 0.51
O 1.21 2.14 -0.53
C 0.96 3.51 -0.85
C -0.21 -0.43 1.62
C -0.93 -2.74 -2.12
C -1.28 -2.82 -0.84
C 0.37 -1.12 2.60
H 0.23 -0.44 -0.46
H 1.61 -0.03 0.54
H 1.83 3.84 -1.40
H 0.84 4.09 0.07
H 0.06 3.61 -1.45
H -1.27 -0.22 1.65
H -1.46 -2.12 -2.82
H -0.09 -3.31 -2.50
H -0.75 -3.44 -0.14
H -2.12 -2.25 -0.46
H 1.43 -1.33 2.60
H -0.21 -1.49 3.44

Changing bonds at start, saddle and product (Å; atoms numbered as listed): C6-C7 1.54, 3.05, 4.46; C8-C9 1.54, 1.54, 4.18


CSC/C=C/CO → C=CCCO.C=S

Reactant (Å):
C -0.13 -0.93 0.73
C -0.70 -0.52 -0.40
C -1.62 0.64 -0.49
C 0.83 -2.08 0.84
O 1.22 -2.63 -0.40
S -0.90 2.02 -1.43
C 0.38 2.51 -0.27
H -0.36 -0.42 1.66
H -0.47 -1.03 -1.33
H -1.91 1.00 0.50
H -2.53 0.38 -1.04
H 0.38 -2.89 1.40
H 1.71 -1.75 1.42
H 1.64 -1.94 -0.91
H 1.07 1.68 -0.08
H 0.92 3.33 -0.72
H -0.06 2.84 0.67

Transition state (Å), 187 kJ/mol above it:
C -0.04 -0.49 0.67
C -1.04 -0.67 -0.32
C -2.08 0.23 -0.39
C 1.14 -1.44 0.73
O 1.67 -1.73 -0.55
S -0.94 1.96 -1.28
C 0.39 2.04 -0.28
H -0.41 -0.20 1.65
H -0.80 -1.27 -1.19
H -2.41 0.74 0.50
H -2.82 0.14 -1.18
H 0.83 -2.40 1.14
H 1.91 -1.03 1.39
H 1.98 -0.91 -0.94
H 0.39 0.64 0.29
H 1.37 1.96 -0.74
H 0.35 2.61 0.64

Product (Å), at +112 kJ/mol:
C 0.15 -0.47 0.60
C -0.96 -0.65 -0.39
C -2.23 -0.34 -0.15
C 0.95 -1.75 0.82
O 1.58 -2.21 -0.37
S -0.84 2.65 -1.42
C 0.45 3.21 -0.64
H -0.25 -0.13 1.55
H -0.68 -1.06 -1.36
H -2.54 0.07 0.80
H -3.00 -0.48 -0.90
H 0.28 -2.56 1.13
H 1.68 -1.60 1.61
H 2.23 -1.56 -0.63
H 0.84 0.30 0.24
H 1.46 3.00 -0.99
H 0.37 3.80 0.26

Bond lengths, start to saddle to product (Å; atoms in order): C3-S6 1.81, 2.25, 3.53; C7-H15 1.09, 1.52, 3.06; C1-H15 2.99, 1.26, 1.10


O=NO/C=C/C[N+](=O)[O-] → C=CC(ON=O)ON=O ([2,3] sigmatropic shift)

Reactant (Å):
C 1.01 0.26 0.13
C -0.11 0.22 -0.58
C -1.04 -0.94 -0.48
O 1.86 1.33 0.04
N 3.02 1.10 0.93
O 3.75 1.99 0.87
N -2.32 -0.56 0.22
O -3.36 -0.92 -0.30
O -2.23 0.06 1.27
H 1.32 -0.51 0.82
H -0.36 1.03 -1.25
H -1.35 -1.32 -1.45
H -0.62 -1.74 0.12

Transition state (Å), 149 kJ/mol above it:
C 0.79 0.16 -0.01
C 0.14 -0.04 -1.22
C -0.65 -1.15 -1.28
O 1.36 1.32 0.26
N 1.98 1.23 1.70
O 2.39 2.25 2.01
N -1.79 -0.41 0.60
O -2.90 -0.55 1.07
O -0.95 0.33 1.16
H 1.05 -0.67 0.64
H -0.02 0.80 -1.88
H -1.39 -1.29 -2.06
H -0.45 -2.01 -0.65

Product (Å), at -2 kJ/mol:
C -0.02 0.12 0.17
C -0.12 0.08 -1.32
C 0.02 -1.04 -2.01
O 1.01 1.03 0.51
N 1.60 0.63 1.77
O 2.41 1.39 2.10
N -1.58 -0.17 1.89
O -2.56 0.23 2.36
O -1.24 0.59 0.70
H 0.20 -0.86 0.60
H -0.33 1.03 -1.80
H -0.07 -1.05 -3.09
H 0.22 -1.99 -1.52

Changing bonds at start, saddle and product (Å; atoms numbered as listed): C3-N7 1.51, 2.32, 4.31; C1-O9 3.43, 2.10, 1.42